[1,3] shift of a group: 10 computed examples (gas phase, electronic energies; closed-shell steps only; machine-learned potential)

(barrier, reaction energy; kJ/mol)
C=C1N(C)C1(F)S | C/N=C1\CC1(F)S | 156 ± 9 | -5 ± 2
C/C=C(\Br)C(=O)Cl | CC(Cl)C(Br)=C=O | 190 ± 2 | 62 ± 2
NS/C(Br)=C\C(F)[SiH3] | NSC([SiH3])(Br)/C=C\F | 202 ± 2 | -14 ± 2
C=C(CC)OC(F)=S | CCC(=O)CC(F)=S | 213 ± 2 | -48 ± 2
C=N[C@@]1(F)CC(=O)[C@H]1C | CC1C(=O)CCN=C1F | 221 ± 3 | -109 ± 3
CC(C)(F)C=C=CBr | CC(C)=C/C(F)=C\Br | 252 ± 2 | -45 ± 2
CC1(O)CCNC=N1 | CC1=NC(O)NCC1 | 271 ± 2 | 29 ± 2
C=C=CC(O)C(C)C | C=C(/C=C/O)C(C)C | 337 ± 8 | -67 ± 1
CO/C(C=S)=C(/N)CS | CC(N)(CS)C(=O)C=S | 345 ± 9 | -21 ± 3
CC1=NCCN1CN | C/C(=N\CN)N1CC1 | 350 ± 9 | 136 ± 2